Substituent effects on [R]C(=C)C with ethanol (addition), calculated (gas phase, electronic energies; relative to separate molecules; lowest routes found)

R = fluoromethyl: C=C(C)CF.CCO → CCOC(C)(C)CF

| R | barrier (kJ/mol) | reaction energy (kJ/mol) |
|---|---|---|
| fluoromethyl | 208 ± 2 | -76 ± 2 |
| fluoro | 209 ± 2 | -111 ± 2 |
| H | 211 ± 1 | -80 ± 1 |
| acetyl | 222 ± 2 | -66 ± 2 |
| difluoromethyl | 222 ± 3 | -69 ± 3 |